Isomers, calculated energies in kcal/mol (gas phase, electronic energies; best shapes found; machine-learned potential, ±0.5 kcal/mol)

isomer,energy
CCC1CCC[SiH2]1,0.0
C[C@@H]1CCC[C@H]1[SiH3],6.1
C[C@@H]1CC[C@@H]([SiH3])C1,6.5
C=CCC([SiH3])CC,24.2

isomer,energy
CC/C=C(Cl)/C=C/N,0.0
C=C/C=C(/Cl)CCN,5.8
NC/C=C(/Cl)C1CC1,17.9